Computed reactions, easiest found (gas phase, no zero-point energy; products apart; machine-learned potential, ±0.6 kcal/mol)

reactant: CCC1(NC)OCO1
product: C=O.CCC(=O)NC
barrier: 21 kcal/mol
reaction energy: -11 kcal/mol

reactant: CCC1(NC)OCO1
product: C/C=C(\[O-])[NH2+]C.C=O
barrier: 77 kcal/mol
reaction energy: 33 kcal/mol

* * *

reactant: NC(N)C(N)(F)CO
product: F.NC(N)=C(N)CO
barrier: 48 kcal/mol
reaction energy: 18 kcal/mol

reactant: NC(N)C(N)(F)CO
product: F.N=C(CO)C(N)N
barrier: 50 kcal/mol
reaction energy: 18 kcal/mol

reactant: NC(N)C(N)(F)CO
product: N.N=CC(N)(F)CO
barrier: 61 kcal/mol
reaction energy: 19 kcal/mol

reactant: NC(N)C(N)(F)CO
product: N.NC(N)/C(F)=C\O
barrier: 78 kcal/mol
reaction energy: 26 kcal/mol

reactant: NC(N)C(N)(F)CO
product: N=C(F)CO.N[CH-][NH3+]
barrier: 83 kcal/mol
reaction energy: 87 kcal/mol

reactant: NC(N)C(N)(F)CO
product: N[C-](N)C([NH3+])(F)CO
barrier: 84 kcal/mol
reaction energy: 82 kcal/mol

* * *

reactant: N[SiH]1CCCOC1=O
product: N[SiH]1CCCO1.[C-]#[O+]
barrier: 18 kcal/mol
reaction energy: -19 kcal/mol

reactant: N[SiH]1CCCOC1=O
product: C=CC[SiH](N)C(=O)O
barrier: 64 kcal/mol
reaction energy: 2 kcal/mol

reactant: N[SiH]1CCCOC1=O
product: N[Si]1=C(O)OCCC1
barrier: 64 kcal/mol
reaction energy: 38 kcal/mol

reactant: N[SiH]1CCCOC1=O
product: N[Si](=C=O)CCCO
barrier: 64 kcal/mol
reaction energy: 37 kcal/mol

* * *

reactant: C=C(N)N(O)C(=N)CN
product: C/C(N)=N/O.N#CCN
barrier: 31 kcal/mol
reaction energy: -9 kcal/mol

reactant: C=C(N)N(O)C(=N)CN
product: C/C(N)=N\O.N#CCN
barrier: 41 kcal/mol
reaction energy: -5 kcal/mol

reactant: C=C(N)N(O)C(=N)CN
product: CC1(N)NCC(=N)N1O
barrier: 55 kcal/mol
reaction energy: -18 kcal/mol

reactant: C=C(N)N(O)C(=N)CN
product: CC(=N)N(O)C(=N)CN
barrier: 61 kcal/mol
reaction energy: -6 kcal/mol